Lowest calculated barriers found (gas phase, electronic energies; reactants and products apart; machine-learned potential, ±0.04 eV)

From C=N/C=N/CN.FC1=C(Br)ON1

| product | reaction energy (eV) | barrier (eV) |
|---|---|---|
| NCN/C=N\CN1OC(Br)=C1F | -1.20 | 0.43 |
| NC/N=C/NCC1(Br)ON=C1F | -2.38 | 0.46 |
| NCN1C=NC[C@@]2(F)NO[C@@]12Br | -2.97 | 0.80 |
| C=N/C=N/CN.FC1=NOC1Br | -0.78 | 0.97 |